Calculated reaction energies (gas phase, no zero-point energy; products apart; closed-shell steps only; ±0.6 kcal/mol)

reaction, reaction energy (kcal/mol)
C=C(SC)C(O)CCN>>[CH2-]/[S+]=C(\C)C(O)CCN,+32.3
C=C(SC)C(O)CCN>>CS[C@@]1(C)NCC[C@H]1O,-12.5
C=C(SC)C(O)CCN>>CS[C@@]1(C)O[C@@H]1CCN,+9.3
C=C(SC)C(O)CCN>>CS[C@@]1(C)O[C@H]1CCN,+9.0
C=C(SC)C(O)CCN>>C=C(/C=C\CN)SC.O,+12.9
C=C(SC)C(O)CCN>>C=C(C=O)SC.CCN,+11.8
C=C(SC)C(O)CCN>>C=CSC.NCCC=O,+14.0
B[C@@]1(C)[C@@H]2[C@H](F)CO[C@@H]21>>B=C(C)[C@H]1COC[C@H]1F,+11.6
B[C@@]1(C)[C@@H]2[C@H](F)CO[C@@H]21>>C[C-]1B[F+][C@@H]2CO[C@H]1C2,+4.8
B[C@@]1(C)[C@@H]2[C@H](F)CO[C@@H]21>>B[C@@]1(C)[C@@H]2C=CO[C@@H]21.F,+5.6
N/C=N/[C@@]1(N)OCO[C@@H]1CO>>N=C(/N=C/N)C(CO)OCO,+6.8
CC/C(CC=S)=N/CO>>C=O.CCC(=N)CC=S,+15.4
CC/C(CC=S)=N/CO>>C=N/C(=C\C=S)CC.O,+7.7